Calculated reaction path (electronic energies, gas phase; ±0.5 kcal/mol)

CNC(O)(S)CN → CNC(=O)CN.S (loss of hydrogen sulfide)

17
reactant, positions in Å
C 1.10 0.41 1.90
N 0.72 -0.36 0.73
C 0.09 0.33 -0.34
O 0.95 1.23 -0.99
S -1.40 1.29 0.27
C -0.35 -0.68 -1.39
N -1.20 -1.69 -0.78
H 0.25 0.86 2.43
H 1.78 1.20 1.62
H 1.62 -0.25 2.59
H 0.17 -1.18 0.95
H 1.02 2.02 -0.46
H -1.68 1.83 -0.92
H -0.81 -0.13 -2.21
H 0.56 -1.16 -1.76
H -1.30 -2.49 -1.39
H -2.12 -1.32 -0.60

17
transition state, 16 kcal/mol above the reactant
C 1.33 0.22 1.94
N 0.77 -0.43 0.77
C 0.45 0.21 -0.31
O 0.98 1.39 -0.53
S -1.81 1.67 0.09
C -0.21 -0.58 -1.41
N -1.08 -1.57 -0.80
H 0.60 0.91 2.36
H 2.22 0.77 1.67
H 1.57 -0.54 2.68
H 0.32 -1.34 0.84
H 0.15 1.96 -0.65
H -2.48 1.53 -1.06
H -0.69 0.13 -2.08
H 0.59 -1.09 -1.95
H -1.40 -2.24 -1.49
H -1.88 -1.08 -0.42

17
product, -13 kcal/mol relative to the reactant
C 1.39 0.24 1.97
N 0.76 -0.45 0.87
C 0.70 0.09 -0.36
O 1.19 1.18 -0.65
S -2.20 1.86 -0.05
C -0.01 -0.75 -1.40
N -0.96 -1.68 -0.79
H 0.71 0.97 2.42
H 2.26 0.77 1.61
H 1.68 -0.48 2.72
H 0.24 -1.30 1.00
H -0.93 2.11 -0.43
H -2.70 2.34 -1.19
H -0.45 -0.06 -2.12
H 0.76 -1.32 -1.92
H -1.21 -2.41 -1.45
H -1.81 -1.19 -0.56

Bond lengths, start to saddle to product (Å; atoms in order): C3–S5 1.88, 2.72, 3.41; O4–H12 0.96, 1.01, 2.33; S5–H12 2.63, 2.11, 1.34